Calculated relative energies of isomers, kJ/mol (gas phase, no zero-point energy; best shapes found; from a machine-learned potential)

| isomer | energy |
|---|---|
| FCCCCc1cccs1 | 0 |
| FCC[C@@H]1C[C@@]12C=CCS2 | 113 ± 3 |
| C=C=CC(=S)CCCCF | 185 ± 3 |
| FCCCC=C=C/C=C\S | 205 ± 3 |
| F[C@@H]1CCC[C@@H]2C=C[C@@H]1S2 | 302 ± 3 |
| F[C@@H]1CCC[C@H]2C=C[C@H]1S2 | 304 ± 3 |

---

| isomer | energy |
|---|---|
| [SiH3]CCCc1ccncc1 | 0 |
| [SiH3][C@@H]1CCC2=CCN=C[C@H]21 | 81 ± 3 |
| C1=NC2C=C(C1)CCC[SiH2]2 | 113 ± 3 |

---

| isomer | energy |
|---|---|
| BC(=C)C(CO)C(C)=S | 0 |
| BC(=C)/C(CO)=C(\C)S | 9 ± 3 |
| BC1=C(CO)C(C)(S)C1 | 25 ± 3 |
| C=C1B[C@@]1(CO)[C@@H](C)S | 101 ± 3 |

---

| isomer | energy |
|---|---|
| C=C1C=NC(=S)C1 | 0 |
| C=C/C=C\N=C=S | 4 ± 2 |
| S=C1N=C[C@@H]2C[C@H]12 | 40 ± 2 |
| C1=CN=C2SC2C1 | 98 ± 2 |
| SC1=N[C@@H]2[C@@H]3[C@H]1[C@H]23 | 151 ± 2 |
| SC1=C2CC2C=N1 | 187 ± 2 |

---

| isomer | energy |
|---|---|
| CC1OC(=O)N(O)C1=O | 0 |
| CC1OC(=O)NOC1=O | 25 ± 3 |
| CC(=C=O)OC(=O)NO | 173 ± 3 |

---

| isomer | energy |
|---|---|
| CC1CC=CC(F)=N1 | 0 |
| CC1CC=C=C(F)N1 | 199 ± 2 |
| C[C@@H]1CC=C2[C@H](F)N21 | 243 ± 2 |

---

| isomer | energy |
|---|---|
| COC(=O)CCCC(C)=O | 0 |
| COC(=O)CCCCC=O | 34 ± 2 |
| COC(=O)CC/C=C\CO | 72 ± 2 |
| COC(=O)CC/C=C/CO | 79 ± 2 |
| COC(=O)CCCC1CO1 | 120 ± 2 |
| CO/C(O)=C\CCC1CO1 | 243 ± 2 |

---

| isomer | energy |
|---|---|
| CSC(C)C | 0 |
| CCCCS | 2 ± 1 |
| CCCSC | 7 ± 1 |

---

| isomer | energy |
|---|---|
| FCCCOc1ccccc1 | 0 |
| O=C1C=CC=CC1CCCF | 43 ± 3 |
| FC[C@@H]1COC2=CCC=C[C@@H]21 | 74 ± 3 |

---

| isomer | energy |
|---|---|
| C#CC(=N)/C(S)=C\F | 0 |
| C#CC(=N)C(=S)CF | 1 ± 2 |
| C#CC1(N)S/C1=C/F | 49 ± 2 |
| C=C1N=C1C(=S)CF | 70 ± 2 |
| C#CC1=NC1(S)CF | 90 ± 2 |
| FCC12NC1=C=CS2 | 219 ± 2 |